Calculated reaction energies (gas phase, no zero-point energy; products apart; closed-shell steps only; machine-learned potential, ±2 kJ/mol)

Reactions of CNC(C)(C)C(C)(F)F

| product | reaction energy (kJ/mol) | kind |
|---|---|---|
| C=C(F)C(C)(C)NC.F | +98 | loss of hydrogen fluoride |
| C=C(C)C(C)(F)F.CN | +88 | loss of methylamine |
| CC(F)F.CN=C(C)C | +81 |  |

Reactions of C[C@]1(O)C[C@@H]2S[C@@]1(F)O[C@@H]2O

| product | reaction energy (kJ/mol) | kind |
|---|---|---|
| C[C@]1(O)C[C@@H](C=O)S[C@]1(O)F | -17 |  |

Reactions of C[C@H]1OC[C@@]1(F)/C(Br)=C/O

| product | reaction energy (kJ/mol) | kind |
|---|---|---|
| C=COC/C(F)=C(\Br)CO | +46 |  |
| CC1OC/C1=C(\Br)C=O.F | +33 | loss of hydrogen fluoride |
| C=CC(F)(CO)/C(Br)=C/O | -23 |  |
| C[C@H]1OC[C@@](F)(Br)/C1=C\O | -69 |  |
| C=C(F)/C(Br)=C/O.CC=O | +29 | retro-[2+2] cycloaddition |
| C/C=C(F)\C(Br)=C\O.C=O | +58 | retro-[2+2] cycloaddition |

Reactions of C/C=C(/C)[SiH](C)NO

| product | reaction energy (kJ/mol) | kind |
|---|---|---|
| C/C=C(/C)[SiH](O)NC | -273 |  |
| CC[C@]1(C)ON[Si@H]1C | +43 |  |
| C/C=C(/C)[Si](C)=N.O | -48 | loss of water |
| C[C@H]1ON[Si@H](C)[C@H]1C | -29 |  |

Reactions of [NH2+]=Cc1cccs1

| product | reaction energy (kJ/mol) | kind |
|---|---|---|
| N=Cc1ccc[sH+]1 | +198 | [1,4] hydrogen shift |
| [NH2+]=C=C1CC=CS1 | +205 | [1,3] hydrogen shift |
| NC#C/C=C\C=[SH+] | +252 |  |
| [NH2+]=C=C1C=CCS1 | +183 | [1,5] hydrogen shift |

Reactions of C=C/C(=C/OCO)C(C)C

| product | reaction energy (kJ/mol) | kind |
|---|---|---|
| CC(C)C1=CCC1OCO | +34 | ring closure (ring of 4) |
| C=C/C(=C/O)C(C)C.C=O | +59 | loss of formaldehyde |
| CC(C)[C@H]1C=C[C@@H]1OCO | +34 |  |